Computed reactions, easiest found (electronic energies, gas phase; products apart; closed-shell steps only; from a machine-learned potential)

reaction, barrier, reaction energy (kcal/mol)
SN1C=C(Cl)CC1 >> ClC1=CCN=C1.S  42 ± 2  -1 ± 1
SN1C=C(Cl)CC1 >> [S-][N+]1=CC(Cl)CC1  50 ± 1  -5 ± 1
CSC(=C=C=O)C(C)O >> CS[C@@]1(C=C=O)O[C@@H]1C  38 ± 1  6 ± 1
CSC(=C=C=O)C(C)O >> CC=O.CSC#CC=O  54 ± 1  25 ± 1
CSC(=C=C=O)C(C)O >> C=S.CC(O)C#CC=O  56 ± 1  41 ± 1
CSC(=C=C=O)C(C)O >> CSC1=C=C(O)OC1C  65 ± 1  17 ± 1
CSC(=C=C=O)C(C)O >> C=CO.CSC#CC=O  68 ± 1  35 ± 1
C/C(Br)=C/OC(C)F >> C=CO/C=C(/C)Br.F  57 ± 1  22 ± 1
C/C(Br)=C/OC(C)F >> C=CF.CC(Br)C=O  57 ± 1  18 ± 1
C/C(Br)=C/OC(C)F >> C/C(Br)=C/O.C=CF  72 ± 1  22 ± 1
C/C(Br)=C/OC(C)F >> Br.C=C=COC(C)F  75 ± 1  36 ± 1
C/C(Br)=C/OC(C)F >> C[C@@H](F)[C@](C)(Br)C=O  81 ± 2  -10 ± 1
C/C(Br)=C/OC(C)F >> Br.CC#COC(C)F  82 ± 2  41 ± 1
C/C(Br)=C/OC(C)F >> C/C=C(\Br)OC(C)F  84 ± 1  1 ± 1
C/C(Br)=C/OC(C)F >> C[C@@H](Br)[C@H]1C[C@@H](F)O1  102 ± 1  -1 ± 1